Computed activation energies (gas phase, electronic energies; relative to separate molecules)

{"reactant": "N/C(=C/O)C(=O)O", "reactions_kcal_mol": [{"product": "NC(=C=O)C=O.O", "barrier": 34, "error": 1, "type": "loss of water"}, {"product": "NC(C=O)C(=O)O", "barrier": 64, "error": 1}, {"product": "N=C1C(O)C1(O)O", "barrier": 74, "error": 1}, {"product": "O/C=C1/NC1(O)O", "barrier": 78, "error": 1}]}

* * *

{"reactant": "CCCBr.OCC(Cl)=C=S", "reactions_kcal_mol": [{"product": "CCCC(Cl)(CO)C(=S)Br", "barrier": 51, "error": 2}]}

* * *

{"reactant": "C/C=C(\\Cl)CO.CC1(P)CC1", "reactions_kcal_mol": [{"product": "C[C@H](PC1(C)CC1)[C@H](Cl)CO", "barrier": 46, "error": 1, "type": "addition"}, {"product": "CCC(Cl)(CO)PC1(C)CC1", "barrier": 78, "error": 1, "type": "addition"}]}

* * *

{"reactant": "C=C1CCC/C(=C/P)C1Cl", "reactions_kcal_mol": [{"product": "C[C@]12CCC[C@@]1(C=P)[C@H]2Cl", "barrier": 34, "error": 1}, {"product": "C=C1C=C(C=P)CCC1.Cl", "barrier": 37, "error": 1, "type": "loss of hydrogen chloride"}, {"product": "C=C1CCC[C@]2(CP2)[C@@H]1Cl", "barrier": 48, "error": 2}, {"product": "C=C1CCC[C@H](C=P)[C@H]1Cl", "barrier": 63, "error": 1, "type": "[1,3] hydrogen shift"}, {"product": "P[C@H]1C[C@]23CCC[C@]12[C@H]3Cl", "barrier": 80, "error": 2}, {"product": "P[C@H]1C[C@]23CCC[C@]12[C@@H]3Cl", "barrier": 82, "error": 2}]}

* * *

{"reactant": "FC1(C=S)CCC1", "reactions_kcal_mol": [{"product": "FC1=CSCCC1", "barrier": 43, "error": 2, "type": "[1,3] shift of a group"}, {"product": "F.S=CC1=CCC1", "barrier": 63, "error": 1, "type": "loss of hydrogen fluoride"}, {"product": "F.S=C=C1CCC1", "barrier": 72, "error": 1, "type": "loss of hydrogen fluoride"}, {"product": "FCC1(C=S)CC1", "barrier": 78, "error": 1}]}

* * *

{"reactant": "C=C/C(=C/C)C(N)OC=O", "reactions_kcal_mol": [{"product": "C=C/C(C=N)=C/C.O=CO", "barrier": 18, "error": 1, "type": "loss of formic acid"}, {"product": "C=C/C(=C/N)CC.O=C=O", "barrier": 44, "error": 1, "type": "loss of carbon dioxide"}, {"product": "C[C@H]1C2=CCO[C@H]1O[C@@H]2N", "barrier": 68, "error": 1}]}